Lowest calculated barriers found (gas phase, electronic energies; relative to separate molecules; closed-shell steps only)

reaction, barrier, reaction energy (kJ/mol)
C/C=C(\C)C#CCBr>>C=C=C(Br)/C(C)=C/C  212 ± 9  1 ± 2
CCBCOC.NC1=NCCO1>>C/C=[N+](/[BH-](CC)COC)C(N)=O  265 ± 4  -137 ± 4
C/C(=C/[SiH3])C1(C)CO1>>CC1=C(C)C[SiH2]OC1  173 ± 2  -231 ± 2
C/C(=C/[SiH3])C1(C)CO1>>C/C(C=O)=C(\C)C[SiH3]  241 ± 9  -89 ± 2
C/C(=C/[SiH3])C1(C)CO1>>CC1=C[SiH2]OC1(C)C  249 ± 2  -259 ± 2
C/C(=C/[SiH3])C1(C)CO1>>C=C(CO)/C(C)=C\[SiH3]  256 ± 2  -25 ± 2
CC1(C)C=CS1.COC1C=NN1>>CO[C@H]1C=NN1[C@@H]1CC(C)(C)S1  192 ± 4  -114 ± 4